Substituent effects on [R]COCOC (loss of methane), computed (gas phase, no zero-point energy; products apart; closed-shell steps only; lowest routes found; from a machine-learned potential)

R = cyclopropyl: COCOCC1CC1 → C.O=COCC1CC1

R,barrier / kJ/mol,reaction energy / kJ/mol
ethyl,369 ± 8,-73 ± 1
trifluoromethoxy,373 ± 9,-49 ± 3
dimethylamino,384 ± 9,-70 ± 2
silyl,384 ± 9,-68 ± 2
4-chlorophenyl,378 ± 9,-66 ± 4
propynyl,419 ± 1,-63 ± 1
cyclopropyl,378 ± 8,-69 ± 1
4-fluorophenyl,370 ± 9,-66 ± 4
4-pyridyl,375 ± 9,-66 ± 3
fluoromethyl,373 ± 9,-70 ± 2
trimethylsilyl,383 ± 9,-68 ± 3
tert-butyl,412 ± 2,-79 ± 2